COCC1=CC(=O)OC1=O with 10 partners: lowest calculated barriers found (gas phase, no zero-point energy; relative to separate molecules; from a machine-learned potential)

ozone: COC[C@@]12OOO[C@@H]1C(=O)OC2=O, barrier 7.3 ± 0.5 kcal/mol, ΔE -44.7 ± 0.5 kcal/mol
phenol: COC[C@@]12C(=O)OC(=O)[C@@H]1[C@@H]1C=C[C@H]2C(O)=C1, barrier 28.9 ± 0.7 kcal/mol, ΔE +1.2 ± 0.7 kcal/mol
methanol: COCC1=CC(=O)OC1(O)OC, barrier 37.2 ± 0.5 kcal/mol, ΔE -7.0 ± 0.5 kcal/mol
formonitrile oxide: COC[C@@]12ON=C[C@@H]1C(=O)OC2=O, barrier 10.4 ± 0.9 kcal/mol, ΔE -40.2 ± 0.9 kcal/mol
hydrazine: COCC1=CC(=O)OC1(O)NN, barrier 26.6 ± 0.9 kcal/mol, ΔE -8.8 ± 0.8 kcal/mol
cyclopentadiene: COC[C@@]12C(=O)OC(=O)[C@@H]1[C@@H]1C=C[C@H]2C1, barrier 12.0 ± 0.6 kcal/mol, ΔE -29.4 ± 0.6 kcal/mol
dimethylborane: COC/C(C=O)=C/C(=O)OB(C)C, barrier 16.3 ± 0.9 kcal/mol, ΔE -31.0 ± 0.9 kcal/mol
hydrogen chloride: COC/C(=C/C(=O)Cl)C(=O)O, barrier 34.0 ± 0.8 kcal/mol, ΔE +2.0 ± 0.8 kcal/mol
methyl azide: COC[C@@]12N=NN(C)[C@@H]1C(=O)OC2=O, barrier 15.1 ± 1.0 kcal/mol, ΔE -20.8 ± 1.0 kcal/mol
phosphaethene: CO/C=C1\C(=O)OC(=O)C1PC, barrier 23.0 ± 0.9 kcal/mol, ΔE -31.7 ± 0.8 kcal/mol